Calculated reaction path (gas phase, electronic energies; ±0.6 kcal/mol)

C[SiH2]C(C)(F)OC(N)N → C=C(OC(N)N)[SiH2]C.F (loss of hydrogen fluoride)

Reactant (Å):
C 2.586 -0.039 -0.108
Si 1.147 -0.681 -1.101
C -0.419 0.434 -0.972
C -0.155 1.846 -1.434
F -1.326 -0.139 -1.903
O -1.095 0.536 0.239
C -1.329 -0.697 0.914
N -0.102 -1.059 1.577
N -2.442 -0.555 1.803
H 3.491 -0.586 -0.370
H 2.761 1.012 -0.337
H 2.416 -0.141 0.961
H 0.823 -2.097 -0.859
H 1.496 -0.542 -2.534
H 0.271 1.842 -2.435
H 0.536 2.337 -0.751
H -1.096 2.394 -1.441
H -1.571 -1.468 0.181
H 0.092 -0.383 2.308
H -0.209 -1.963 2.019
H -3.273 -0.323 1.274
H -2.271 0.215 2.439

Transition state (Å), 44.6 kcal/mol above it:
C 2.716 -0.139 0.210
Si 1.268 -0.508 -0.914
C -0.078 0.820 -0.579
C -0.167 1.885 -1.506
F -0.989 -0.412 -2.224
O -1.034 0.755 0.301
C -1.352 -0.589 0.839
N -0.251 -0.976 1.659
N -2.604 -0.516 1.494
H 3.556 -0.785 -0.048
H 3.049 0.893 0.089
H 2.464 -0.303 1.255
H 0.797 -1.886 -0.738
H 1.698 -0.237 -2.293
H -0.691 0.965 -2.170
H 0.745 2.167 -2.015
H -0.875 2.673 -1.286
H -1.426 -1.228 -0.039
H -0.313 -0.551 2.576
H -0.244 -1.979 1.776
H -3.338 -0.274 0.842
H -2.597 0.168 2.240

Product (Å), at 9.8 kcal/mol:
C 2.808 -0.091 0.465
Si 1.448 -0.385 -0.773
C -0.009 0.825 -0.653
C -0.030 1.902 -1.456
F -2.124 -0.170 -2.559
O -1.040 0.719 0.248
C -1.292 -0.598 0.749
N -0.152 -0.971 1.544
N -2.529 -0.604 1.458
H 3.675 -0.700 0.203
H 3.116 0.953 0.437
H 2.500 -0.341 1.476
H 1.002 -1.788 -0.836
H 1.997 -0.045 -2.107
H -1.446 0.412 -2.306
H 0.765 2.058 -2.169
H -0.809 2.649 -1.371
H -1.375 -1.287 -0.093
H -0.107 -0.381 2.367
H -0.249 -1.930 1.853
H -3.292 -0.401 0.824
H -2.525 0.116 2.171

Changing bonds at start, saddle and product (Å; atoms numbered as listed): C3-F5 1.42, 2.25, 3.02; C4-H15 1.09, 1.25, 2.22; F5-H15 2.60, 1.41, 0.93